Computed reactions, easiest found (gas phase, electronic energies; products apart, ions in contact; closed-shell steps only)

# CC1(ON)CSSCN1

| product | barrier (kcal/mol) | reaction energy (kcal/mol) |
|---|---|---|
| C=NC(C)(CSS)ON | 42.8 ± 0.7 | 17.7 ± 0.6 |
| CC1(ON)CS(=S)CN1 | 44.3 ± 0.6 | 10.0 ± 0.6 |
| CC1=NCSSC1.NO | 61.5 ± 0.6 | 15.6 ± 0.6 |
| CC1(ON)[CH-]SSC[NH2+]1 | 68.5 ± 0.7 | 47.8 ± 0.6 |
| CC(CS)(NC=S)ON | 68.5 ± 2.1 | 5.0 ± 0.7 |
| CC(C=S)(NCS)ON | 69.9 ± 2.1 | 25.0 ± 0.7 |
| CC1=[NH+]CSSC1.[NH-]O | 86.7 ± 0.7 | 62.0 ± 2.1 |
| C[C-]1CSSC[NH2+]1.N=O | 91.5 ± 0.6 | 99.5 ± 0.6 |